Ring opening: 10 computed examples (gas phase, no zero-point energy; closed-shell steps only)

barrier, reaction energy in kcal/mol
CC[C@]1(Cl)[CH-][NH+]=C[C@@H]1C | C/C=C/N/C=C(\Cl)CC | 35.8 ± 0.6 | -15.7 ± 0.6
C1=CN=CCN=1 | C=C/N=C\C#N | 8.9 ± 2.0 | -44.3 ± 0.5
CCC(=O)[C@H]1[C@@H](N=O)CN1C | C=[N+](C)C(/C=N/[O-])C(=O)CC | 44.3 ± 2.2 | +20.3 ± 0.8
CC1=C[C]NC1 | C=C(C)C=C=N | 31.4 ± 0.4 | -12.4 ± 0.4
C1=NNN2SC=C2C1 | S=CC1=NNN=CC1 | 3.4 ± 0.6 | -38.3 ± 0.6
NC1(N)C=CC1SCO | NC(N)=C/C=C/SCO | 26.4 ± 0.6 | -14.6 ± 0.6
CN[C@H](C)[C@]12CN1N2 | CNC(C)C1=[NH+][N-]C1 | 45.4 ± 2.1 | +5.3 ± 0.6
C1C[C@H]([C@@H]2CN2)ON1 | [CH2-]/[NH+]=C\C1CCNO1 | 51.2 ± 0.6 | +17.7 ± 0.6
O=CCN1C[SiH2]C1O | O=CC/[N+](=C/O)C[SiH2-] | 43.9 ± 0.6 | +33.4 ± 0.6
SC1=C2N=CCC1CO2 | C=C/N=C1\OCC=C1S | 22.5 ± 0.7 | -53.0 ± 0.6